Isomers by computed energy, kcal/mol (gas phase, no zero-point energy; best shapes found; ±0.3 kcal/mol)

C=N/C(=C\S)CC(C)N  0.0
C/N=C(\C=S)CC(C)N  0.3
C[C@H](N)CC1=NC[C@@H]1S  0.9

---

CC1CC(C)(C)CO1  0.0
C[C@H]1[C@H](C)CO[C@H]1C  1.3
CC1COCC1(C)C  2.9
C=C(C)C(C)(C)CO  11.5